Calculated reactions (electronic energies, gas phase; relative to separate molecules; closed-shell steps only; machine-learned potential)

**OC1CCNCO1**
  O=CCCNCO   activation energy 201 ± 2 kJ/mol
  C=NCCC(O)O   activation energy 229 ± 2 kJ/mol
  C1=COCNC1.O   activation energy 277 ± 2 kJ/mol  (loss of water)
  O/C=C/CNCO   activation energy 328 ± 2 kJ/mol
  CCNCOC=O   activation energy 351 ± 2 kJ/mol

**C=COC.CC(=O)OC(C)=C=O**
  CO[C@H]1C[C@](C)(OC(C)=O)C1=O   activation energy 144 ± 9 kJ/mol  ([2+2] cycloaddition)
  C=C(OC)C(C)(C=O)OC(C)=O   activation energy 214 ± 2 kJ/mol  (addition)

**C/C=C/C(=O)CCS**
  C/C=C/C1(O)CCS1   activation energy 177 ± 2 kJ/mol
  C=C(O)/C=C/C.C=S   activation energy 177 ± 2 kJ/mol
  CC1CC(=O)CCS1   activation energy 217 ± 2 kJ/mol
  CCC1SCCC1=O   activation energy 284 ± 2 kJ/mol
  C/C=C/C(O)=C\CS   activation energy 285 ± 2 kJ/mol  ([1,3] hydrogen shift)
  CC=C=C(O)CCS   activation energy 306 ± 2 kJ/mol  ([1,3] hydrogen shift)

**COCC(C)OCCN**
  C=CCOC.NCCO   activation energy 298 ± 3 kJ/mol
  C/C=C\OC.NCCO   activation energy 313 ± 3 kJ/mol
  CCCOC.NCC=O   activation energy 387 ± 9 kJ/mol
  C[C@H](N)CO[C@H](C)CO   activation energy 427 ± 9 kJ/mol
  C=N.COCC(C)OC   activation energy 455 ± 3 kJ/mol

**CS.O=C=CC[N+](=O)[O-]**
  CS/C(O)=C/C[N+](=O)[O-]   activation energy 116 ± 3 kJ/mol  (addition)
  CSC(=O)CC[N+](=O)[O-]   activation energy 137 ± 3 kJ/mol  (addition)
  C[S-].O=C=CC[N+](=O)O   activation energy 170 ± 9 kJ/mol  (hydrogen transfer between molecules)
  C[SH]=O.O=C=CCN=O   activation energy 228 ± 3 kJ/mol  (substitution at oxygen)
  O=C(CS)CC[N+](=O)[O-]   activation energy 251 ± 3 kJ/mol  (addition)

**CC(=C=O)[N+](=O)[O-].CO**
  COC(=O)/C(C)=[N+](/[O-])O   activation energy 4 ± 3 kJ/mol  (addition)